Loss of acetaldehyde: 12 computed examples (gas phase, no zero-point energy; products apart; closed-shell steps only; ±0.6 kcal/mol)

barrier, reaction energy in kcal/mol
C[C@@H](O)N1C[C@@H]1C=O → CC=O.O=CC1CN1: 46.7, 13.6
CC(=O)CC1C=CNC=C1 → C=C1C=CNC=C1.CC=O: 57.2, 17.8
C[C@@H](O)C[C@]1(F)CCO1 → CC1(F)CCO1.CC=O: 92.8, 14.8
CC(=O)C(O)(CO)NS → CC=O.OC/C(O)=[NH+]/[S-]: 50.0, 18.5
C[C@@H](O)OCC[C@](C)(F)Br → CC(F)(Br)CCO.CC=O: 46.8, 13.6
CCCCOC(C)OCCC → CC=O.CCCCOCCC: 76.0, 10.6
C=COC(C)OCCN → CC=O.NCCCC=O: 77.5, -6.6
CC[C@@](C)(/C=N/C)[C@@H](C)O → CC/C(C)=C/NC.CC=O: 33.9, 18.9
CO[C@@H](CCO)[C@@H](C)O → CC=O.COCCCO: 100.1, 16.1
CC(=O)C1C=CNC=C1 → CC=O.c1ccncc1: 66.5, -0.8
C=COC(C)OCCN → C=COCCN.CC=O: 45.0, 9.8
CC[C@@](C)(/C=N/C)[C@@H](C)O → CC=O.CCC(C)/C=N/C: 89.8, 14.6